Computed reactions, easiest found (electronic energies, gas phase; products apart; closed-shell steps only; from a machine-learned potential)

reaction, barrier, reaction energy (eV)
CC(=O)NC1=CCCC1B(O)O>>C.O=C=NC1=CCCC1B(O)O,3.81 ± 0.04,+0.84 ± 0.04
CC(=O)NC1=CCCC1B(O)O>>C/C=C\C(=C/B(O)O)NC(C)=O,3.91 ± 0.09,+0.60 ± 0.04
CC(=O)NC1=CCCC1B(O)O>>C/C(=N/C1=CCCC1)OB(O)O,4.00 ± 0.04,-0.36 ± 0.04
CC(=O)NC1=CCCC1B(O)O>>CC(=O)N=C=CCCCB(O)O,4.28 ± 0.04,+1.51 ± 0.04
FC1C=CCC1>>C1=CCC=C1.F,2.38 ± 0.02,+0.43 ± 0.02
FC1C=CCC1>>F[C@@H]1[C@@H]2CC[C@H]12,2.84 ± 0.02,+1.39 ± 0.02
FC1C=CCC1>>C1=CCCC=1.F,3.30 ± 0.02,+3.53 ± 0.02
FC1C=CCC1>>FC1CC=CC1,3.65 ± 0.02,-0.01 ± 0.02
FC1C=CCC1>>C/C=C\C=C\F,3.77 ± 0.02,+0.68 ± 0.02
FC1C=CCC1>>C=C/C=C(\C)F,3.88 ± 0.02,+0.51 ± 0.02
ClC1C=CCC1>>C1=CCC=C1.Cl,1.74 ± 0.02,+0.66 ± 0.02
ClC1C=CCC1>>ClC1=CC=CC1.[H][H],2.89 ± 0.02,+1.43 ± 0.02
ClC1C=CCC1>>C=CCC(=C)Cl,3.88 ± 0.02,+0.81 ± 0.02
ClC1C=CCC1>>C=C/C=C(\C)Cl,3.91 ± 0.02,+0.56 ± 0.02
CCC1CCC=C1C(N)=O>>CCC1CCC=C1C(=N)O,1.97 ± 0.03,+0.46 ± 0.03
CCC1CCC=C1C(N)=O>>CCC1C=CCC1.N=C=O,3.37 ± 0.03,+0.84 ± 0.03
CCC1CCC=C1C(N)=O>>CCC1CC=CC1=C=O.N,4.20 ± 0.03,+1.64 ± 0.03
C=C(C)C1CCC=C1NC(C)=O>>C=C(C)C1CCC/C1=N\C(C)=O,3.42 ± 0.04,+0.27 ± 0.04
C=C(C)C1CCC=C1NC(C)=O>>C=C(C)[C@]12CC[C@H]1[C@@H]2NC(C)=O,3.56 ± 0.09,+1.39 ± 0.04
NC1=CCCC1C(F)F>>F.NC1=CCC/C1=C\F,2.92 ± 0.03,+0.79 ± 0.03
NC1=CCCC1C(F)F>>N=C1CCCC1C(F)F,3.21 ± 0.03,-0.07 ± 0.03
NC1=CCCC1C(F)F>>N=C=CCCCC(F)F,4.77 ± 0.03,+1.07 ± 0.03
C1=C([C@H]2CO2)[C@@H](C2CCC2)CC1>>O=CCC1=CCCC1C1CCC1,2.15 ± 0.09,-0.98 ± 0.02
CC(=O)C1CCC=C1C=O>>C[C@]12OC=C3[C@H](CC[C@H]31)O2,2.61 ± 0.02,+2.53 ± 0.02
CC(=O)C1CCC=C1C=O>>CC=O.O=CC1=CCC=C1,2.80 ± 0.02,+1.16 ± 0.02
CC(=O)C1CCC=C1C=O>>C/C(O)=C1\CCC=C1C=O,3.16 ± 0.02,+0.13 ± 0.02
CC(=O)C1CCC=C1C=O>>C[C@H]1O[C@H]2CC[C@@H]1C2=C=O,3.24 ± 0.02,+0.89 ± 0.02